Addition, calculated (gas phase, no zero-point energy; relative to separate molecules; closed-shell steps only)

(barrier, reaction energy; eV)
COCC(O)=S.N/C(F)=C1\CN1>>COC[C@@](O)(S)[C@](N)(F)C1=NC1  0.83 ± 0.04  -0.92 ± 0.04
C1=CCC=C1.CC(C)(C)[SiH2]Cl>>CC(C)(C)[Si@@H](Cl)[C@H]1C=CCC1  1.16 ± 0.03  -1.19 ± 0.03
C=P.CC(=O)[SiH2]Cl>>C=PC(C)(O)[SiH2]Cl  1.37 ± 0.02  -0.69 ± 0.02
Br.Cl[SiH2]Cc1ccccc1>>Cl[SiH2]CC1(Br)C=CC=CC1  1.47 ± 0.03  +0.62 ± 0.03
C=C=NC#CCl.S=C1CN=CO1>>C=C(NC#CCl)C1N=CC(=S)O1  1.52 ± 0.04  -1.41 ± 0.04
NOC(N)C1=NON1.SC=C1CCC1>>NO[C@@H](N)C1([C@H](S)C2=CCC2)NON1  1.55 ± 0.04  -0.24 ± 0.04
CBC.Cl[SiH2]c1ccncc1>>CB(C)C1C=C([SiH2]Cl)CC=N1  1.56 ± 0.03  -0.19 ± 0.03
FC(F)[SiH2]Cl.c1c[nH]cn1>>FC(F)[Si@@H](Cl)[C@H]1C=NCN1  1.58 ± 0.03  -0.08 ± 0.03
CC(=O)O.O=C[SiH2]Cl>>CC(=O)OC(O)[SiH2]Cl  1.75 ± 0.03  -0.68 ± 0.02
C=CC=C.COC[SiH2]Cl>>C=C[C@@H](C)[Si@@H](Cl)COC  2.09 ± 0.03  -1.34 ± 0.03
C=CC(=C)C.OB(O)[SiH2]Cl>>CC(C)=CCOB(O)[SiH2]Cl  2.23 ± 0.04  -0.43 ± 0.03
Cl[SiH2]c1cccs1.S>>SC1([SiH2]Cl)CC=CS1  2.23 ± 0.02  +0.16 ± 0.02
CN(C)[SiH2]Cl.c1ccoc1>>CN(C)[Si@@H](Cl)[C@H]1C=COC1  2.43 ± 0.03  -0.55 ± 0.03
C=CC=C.Cl[SiH2]C1CC1>>C/C=C\C[C@@H]1C[C@@H]1[SiH2]Cl  2.57 ± 0.03  -0.96 ± 0.03
BO.Nc1ccc([SiH2]Cl)cc1>>BOC1CC(N)=CC=C1[SiH2]Cl  2.58 ± 0.04  +0.64 ± 0.03